Isomers, calculated energies in kcal/mol (gas phase, electronic energies; best shapes found; ±0.8 kcal/mol)

OB(O)OCc1ccncc1 < OB1OCC2(C=CN=CC2)O1 < OB(O)O/C=C1\C=CN=CC1 < OB1OC[C@H]2C=CN=C[C@@H]2O1
0.0, 22.8, 23.1, 23.4